Isomers, calculated energies in kJ/mol (gas phase, no zero-point energy; best shapes found; from a machine-learned potential, ±3 kJ/mol)

| isomer | energy |
|---|---|
| O=C(Cl)C1=NCNCC1 | 0 |
| C=NCC/C(C=O)=N/Cl | 193 |
| O=C=C1CCNCN1Cl | 193 |
| C=CC(=C=O)N(Cl)CN | 224 |
| C=NCCC(=C=O)NCl | 240 |

| isomer | energy |
|---|---|
| CC1=CC(C)BC1=S | 0 |
| CC=C=C(C)C1=[S+][BH2-]1 | 122 |
| CC#C/C(C)=C1/[BH2-][SH+]1 | 151 |
| C/C(C1=CC1)=C1\[BH2-][SH+]1 | 240 |

| isomer | energy |
|---|---|
| FC1(F)OCC=C1Cl | 0 |
| O=C(F)/C(Cl)=C\CF | 10 |
| O=C(F)[C@@]1(Cl)C[C@H]1F | 49 |
| FC1=C(Cl)C(F)CO1 | 63 |

| isomer | energy |
|---|---|
| C=C1B(OCC)C(=N)N1C | 0 |
| C#CB(OCC)C(=N)NC | 3 |
| C=C1N=C(NC)B1OCC | 13 |
| C#C[BH-](/[O+]=C/C)C(=N)NC | 161 |